Computed reactions and their energies (electronic energies, gas phase; reactants and products apart; from a machine-learned potential, ±0.03 eV)

Reactions of CC12C(N)=C1CCN2P
* CC1=C([C]N)CCN1P, reaction energy -0.85 eV
* C=C1C(C)=C1N.C=NP, reaction energy 1.15 eV
* CC1=C(CCNP)C1=N, reaction energy -0.18 eV

---

Reactions of NNCC(=C=O)NO
* N=C(CNN)C(=O)O, reaction energy -2.96 eV
* O=C1NNCC1NO, reaction energy -1.57 eV
* NNC/C(C=O)=N\O, reaction energy -0.84 eV
* N.N=CC(=C=O)NO, reaction energy -0.69 eV
* NNCC1=C(O)N1O, reaction energy 1.66 eV

---

Reactions of C=CC#CC(C)(C)SC
* C=CC=C=C(C)C.C=S, reaction energy 1.07 eV
* CSCC=C=C=C(C)C, reaction energy 0.25 eV
* CC=C=C1CC1(C)SC, reaction energy 0.67 eV
* CC1(C)C#CCCCS1, reaction energy -0.06 eV

---

Reactions of C=C=C[C@H](C)[C@H](N)O
* C=C=CC(C)C=O.N, reaction energy 0.51 eV
* C=C=CC(C)C=N.O, reaction energy 0.63 eV
* CC1=C[C@H](C)[C@H](N)O1, reaction energy -1.21 eV
* C#CC.C=CC(N)O, reaction energy 1.17 eV
* C=C=CCC.N=CO, reaction energy 0.54 eV

---

Reactions of C=C1CCC1P.O/C=C(/O)S
* OC(=S)[C@H](O)C[C@@H]1CC[C@@H]1P, reaction energy -1.71 eV
* C[C@]1([C@H](O)C(=O)S)CC[C@@H]1P, reaction energy -1.96 eV
* O=C(S)[C@H](O)C[C@H]1CC[C@H]1P, reaction energy -1.84 eV

---

Reactions of CCCC(=C=CN)N(C)O
* CCCC(=C=C[NH-])[NH+](C)O, reaction energy 1.39 eV
* CCC/C(=C\C=N)N(C)O, reaction energy -0.79 eV
* C=NO.CCCC#CCN, reaction energy 0.56 eV
* C#C/C(=C\CC)N(C)O.N, reaction energy 0.73 eV
* CCCC#CC(N)ONC, reaction energy 0.22 eV